[1,3] shift of a group, calculated barrier and reaction energy (gas phase, electronic energies; closed-shell steps only)

(barrier, reaction energy; kcal/mol)
NC#CCCCl>>C=C=C(N)CCl  78.4 ± 2.0  -3.1 ± 0.4
COCO/C(F)=C(/F)Br>>COCC(F)(Br)C(=O)F  42.9 ± 0.7  -33.9 ± 0.6
CSSC1=CCSN1O>>CSSC1=NSCC1O  35.2 ± 2.1  -43.8 ± 0.6
C=[N+](CC(F)(F)F)C(C)=O>>C=N/C(C)=[O+]\CC(F)(F)F  61.1 ± 0.7  10.0 ± 0.7
CC(S)C(=O)OC=S>>CC(S)C(=O)SC=O  17.9 ± 0.6  -3.7 ± 0.6
Cc1c(O)c(=O)on1Cl>>CC1=NOC(=O)C1(O)Cl  28.6 ± 2.1  -25.2 ± 0.6
NNCCO/C=N/CC=O>>NNCCN(C=O)CC=O  60.5 ± 0.7  -16.0 ± 0.7
CC(O)=C=C(Cl)N(C)O>>C/N=C(Cl)/C(O)=C(\C)O  46.7 ± 2.1  -63.0 ± 0.6
C=N/C=C/C(=O)OC>>C=NC(C=C=O)OC  58.6 ± 0.6  26.6 ± 0.6
CNN(C)C(=O)S>>CN/N=C(\S)OC  72.1 ± 0.5  19.2 ± 0.5
CCCCC(C)=C=NO>>CCCCC(C)(O)C#N  31.1 ± 2.2  -57.8 ± 0.6
CC1CC(C)(C)OC1=C=O>>CC(=O)C1=CCC(C)(C)O1  78.6 ± 0.4  -20.8 ± 0.4
O=N/C(Cl)=C1\CC1Cl>>O=NC(Cl)(Cl)C1=CC1  71.6 ± 2.1  21.1 ± 0.6
CC=C=NC(=O)Cl>>CC(C#N)C(=O)Cl  53.9 ± 0.5  -26.1 ± 0.5